Isomers, calculated energies in kcal/mol (electronic energies, gas phase; best shapes found; machine-learned potential)

| isomer | energy |
|---|---|
| CC1=CN=CC1C=O | 0.0 |
| C=C1C=NCC1C=O | 1.4 ± 0.6 |
| C=C1C=NC/C1=C/O | 6.2 ± 0.6 |
| O=C[C@]12CN=C[C@H]1C2 | 6.5 ± 0.6 |
| O=C[C@H]1C=N[C@@H]2C[C@H]12 | 11.8 ± 0.6 |
| C=C1C#[N+]CC1C[O-] | 94.7 ± 2.1 |

| isomer | energy |
|---|---|
| BSCCc1ccncc1 | 0.0 |
| [BH3-][S+]1CC1c1ccncc1 | 32.5 ± 0.7 |
| [BH2-]1C2C=NCC=C2C2C[S+]12 | 36.4 ± 0.7 |

| isomer | energy |
|---|---|
| CC(/C=C\O[SiH3])=C\CO | 0.0 |
| C/C(=C/C=O)C([SiH3])CO | 11.7 ± 0.6 |
| CC(/C=C\O)=C(/[SiH3])CO | 20.8 ± 0.6 |
| C[C@]1(CC=O)OC[C@@H]1[SiH3] | 21.2 ± 0.6 |
| CC(/C=C\OCO)=C\[SiH3] | 25.0 ± 0.6 |

| isomer | energy |
|---|---|
| N/C(C=O)=N\CCl | 0.0 |
| N/C(C=O)=N/CCl | 6.2 ± 0.5 |
| NC1=CON1CCl | 68.5 ± 0.5 |

| isomer | energy |
|---|---|
| CCC1(C)CCSCS1 | 0.0 |
| CC1(C)CCSCSC1 | 3.4 ± 0.6 |
| CC/C(C)=C/CSCS | 19.0 ± 0.6 |
| C=CC(C)(CC)SCS | 23.0 ± 0.6 |
| [CH2-][S+]1C(S)CC1(C)CC | 57.3 ± 0.7 |

| isomer | energy |
|---|---|
| CCC(=O)N(C#N)NC | 0.0 |
| CNN1[C]NC(C)C1=O | 14.5 ± 0.6 |
| C/C=C(\O)N(C#N)NC | 21.0 ± 0.6 |

| isomer | energy |
|---|---|
| C=C(C)SC(=S)C=C=O | 0.0 |
| C=C(C)SC(S)=C=C=O | 17.5 ± 0.6 |
| CC(=S)CC(=O)C#CS | 20.2 ± 0.6 |

| isomer | energy |
|---|---|
| C=C(CC)CCO | 0.0 |
| CCC1(C)CCO1 | 4.3 ± 0.3 |
| CCC1(C)[CH-]C[OH+]1 | 91.8 ± 0.3 |

| isomer | energy |
|---|---|
| CO[C@H]1S[C@@]1(C)CC#N | 0.0 |
| COC(S)/C(C)=C\C#N | 3.3 ± 0.6 |
| CO[C@H]1S[C@]1(C)C=C=N | 26.2 ± 0.6 |
| CO/C(S)=C(\C)C=C=N | 26.5 ± 0.6 |

| isomer | energy |
|---|---|
| CC#CCC(Br)(C=O)CC | 0.0 |
| CC=C=CC(Br)(C=O)CC | 2.6 ± 0.7 |
| CCC1(Br)C=C=C(C)OC1 | 22.6 ± 0.7 |